Lowest calculated barriers found (gas phase, no zero-point energy; reactants and products apart)

Reactions of CC=C=O.Oc1ccccc1

| product | barrier (kcal/mol) | reaction energy (kcal/mol) |
|---|---|---|
| C/C=C(\O)C1C=CC=CC1=O | 21 ± 1 | -3 ± 1 |
| CCC(=O)C1C=CC=CC1=O | 30 ± 1 | -10 ± 1 |
| C/C=C(\O)Oc1ccccc1 | 35 ± 1 | -11 ± 1 |
| CCC(=O)Oc1ccccc1 | 36 ± 1 | -36 ± 1 |
| C/C=C1\O[C@@H]2C=C[C@H]1C(O)=C2 | 37 ± 1 | 17 ± 1 |
| C[C@@H]1C(=O)[C@]2(O)C=C[C@H]1C=C2 | 40 ± 1 | -6 ± 1 |
| C[C@@H]1C(=O)[C@H]2C=C[C@]1(O)C=C2 | 42 ± 1 | -3 ± 1 |
| CCC(=O)c1ccc(O)cc1 | 49 ± 1 | -33 ± 1 |
| C[C@@H](C=O)[C@@H]1C=CC=CC1=O | 54 ± 1 | -5 ± 1 |
| C=CC(=O)C1(O)C=CC=CC1 | 59 ± 1 | 7 ± 1 |
| CC(=C=O)C1C=CCC=C1O | 62 ± 1 | 10 ± 1 |
| CC(=C=O)[C@H]1C=C[C@H](O)C=C1 | 63 ± 1 | 17 ± 1 |


Reactions of O=C=CCC(=O)O

| product | barrier (kcal/mol) | reaction energy (kcal/mol) |
|---|---|---|
| O=C1O[C@@]2(O)C[C@@H]12 | 43 ± 1 | 31 ± 1 |
| O=C1CCC(=O)O1 | 44 ± 1 | -24 ± 1 |
| O=C1C=CC(O)O1 | 49 ± 1 | -4 ± 1 |
| O=C1CC=C(O)O1 | 56 ± 1 | -3 ± 1 |
| C=CC=O.O=C=O | 63 ± 1 | -6 ± 1 |
| O=C=CC=C(O)O | 73 ± 1 | 22 ± 1 |
| C=C[C]O.O=C=O | 73 ± 1 | 44 ± 1 |
| CC=C=O.O=C=O | 77 ± 1 | -5 ± 1 |


Reactions of BrOC1C=NC1.N#CN1CCS1

| product | barrier (kcal/mol) | reaction energy (kcal/mol) |
|---|---|---|
| N=C(N1C=C(OBr)C1)N1CCS1 | 32 ± 1 | -18 ± 1 |
| BrO[C@@H]1C=N[C@@H]1/N=C/N1CCS1 | 37 ± 1 | -18 ± 1 |


Reactions of N#CC(=O)C(=O)F

| product | barrier (kcal/mol) | reaction energy (kcal/mol) |
|---|---|---|
| N#CC(=O)F.[C-]#[O+] | 46 ± 1 | -3 ± 1 |
| [C-]#[N+]C(=O)C(=O)F | 48 ± 1 | 15 ± 1 |


Reactions of CS.O=C=CCF

| product | barrier (kcal/mol) | reaction energy (kcal/mol) |
|---|---|---|
| C=CC(=O)SC.F | 21 ± 1 | -24 ± 1 |
| CS/C(O)=C\CF | 28 ± 1 | -15 ± 1 |
| CSC(=O)CCF | 31 ± 1 | -36 ± 1 |
| O=C(CS)CCF | 65 ± 1 | -28 ± 1 |


Reactions of CC(=C=O)C=O.[N-]=[N+]=N

| product | barrier (kcal/mol) | reaction energy (kcal/mol) |
|---|---|---|
| CC(=C=O)C(O)N=[N+]=[N-] | 22 ± 1 | -5 ± 1 |
| CC1(C=O)N=NNC1=O | 25 ± 1 | -31 ± 1 |
| CC(=C=O)C1NN=NO1 | 31 ± 1 | 12 ± 1 |
| CC(C=O)C(=O)N=[N+]=[N-] | 32 ± 1 | -25 ± 1 |
| CC1(C=O)NN=NC1=O | 34 ± 1 | -25 ± 1 |
| CC(C=O)(C=O)N=[N+]=[N-] | 49 ± 1 | -8 ± 1 |


Reactions of CC(=O)C(=C=O)CC(C)(C)C

| product | barrier (kcal/mol) | reaction energy (kcal/mol) |
|---|---|---|
| CC1=C(CC(C)(C)C)C(=O)O1 | 17 ± 1 | 12 ± 1 |
| C/C(O)=C1\C(=O)C1C(C)(C)C | 61 ± 1 | 38 ± 1 |
| CC(C)(C)C/C(C=O)=C1/CO1 | 66 ± 1 | 37 ± 1 |
| C=C(O)C(=C=O)CC(C)(C)C | 67 ± 1 | 17 ± 1 |
| CC(=O)/C(C=O)=C/C(C)(C)C | 70 ± 1 | 11 ± 1 |
| CC(=C=O)CC(C)(C)C.[C-]#[O+] | 74 ± 1 | 15 ± 1 |
| CC(=O)C1CC(C)(C)CC1=O | 74 ± 1 | -16 ± 1 |
| C=C=O.CC(C)(C)CC#CO | 78 ± 1 | 65 ± 1 |
| C=C=O.CC(C)(C)CC=C=O | 80 ± 1 | 36 ± 1 |
| C=C(C)C.CC(=O)C(C)=C=O | 88 ± 2 | 24 ± 1 |


Reactions of NN=C=C1OC(O)CCS1

| product | barrier (kcal/mol) | reaction energy (kcal/mol) |
|---|---|---|
| N/N=C\C(=O)SCCC=O | 33 ± 1 | -30 ± 1 |
| NN=C=C(O)SCCC=O | 48 ± 1 | 9 ± 1 |
| N/N=C\C(=O)SC/C=C\O | 56 ± 1 | -24 ± 1 |
| NN=C=C(O)SC/C=C/O | 67 ± 1 | 16 ± 1 |
| C=CC(O)OC(S)=C=NN | 81 ± 2 | 24 ± 1 |
| CCSC(=C=NN)OC=O | 88 ± 1 | 0 ± 1 |